[R]C1CS1 with fluoride: calculated barriers against R (gas phase, no zero-point energy; relative to the pair in contact; products in contact; lowest routes found; ±0.5 kcal/mol)

R = oxiranyl: C1O[C@H]1[C@H]1CS1.[F-] → C=CC1CO1.F[S-]

R,barrier / kcal/mol,reaction energy / kcal/mol
oxiranyl,19,18
2-furyl,20,14
2-thienyl,21,12
ethyl,22,19
cyanomethyl,23,21
isopropyl,23,19
cyclobutyl,23,21
methoxy,24,15
2-oxopropyl,26,22